Easiest reactions found, calculated (gas phase, electronic energies; from a machine-learned potential)

reaction, barrier, reaction energy (kcal/mol)
BrOC1=NCC1>>O=C1CCN1Br  19.9 ± 2.0  -30.8 ± 0.4
BrOC1=NCC1>>C=NC(=C)OBr  39.1 ± 0.4  4.4 ± 0.4